Calculated start, saddle point and product (gas phase, no zero-point energy; ±0.6 kcal/mol)

C=[N+]([O-])[O-].CS/C=C/O → C/[S+]=C\C(O)CN([O-])[O-] (addition)

Start (Å)
C -0.890 -0.452 -0.839
C -0.118 -1.509 -1.147
O 1.131 -1.472 -1.610
S -2.525 -0.694 -0.254
C -2.322 -0.111 1.446
H -0.534 0.567 -0.944
H -0.506 -2.517 -1.033
H 1.470 -0.510 -1.608
H -1.700 -0.798 2.015
H -1.857 0.874 1.438
H -3.309 -0.043 1.899
C 2.323 0.824 0.697
N 1.723 1.403 -0.323
O 0.924 2.378 -0.178
O 1.936 0.946 -1.536
H 2.977 -0.001 0.487
H 2.097 1.200 1.677

Saddle point (Å), 27 kcal/mol above the start
C -0.932 -0.357 -1.011
C 0.253 -1.096 -0.830
O 1.125 -1.235 -1.918
S -2.250 -0.540 0.094
C -1.968 0.665 1.441
H -0.955 0.454 -1.729
H 0.118 -2.047 -0.317
H 1.687 -0.439 -1.937
H -1.205 0.322 2.137
H -1.651 1.613 1.014
H -2.915 0.783 1.972
C 1.402 -0.371 0.435
N 1.658 0.888 -0.077
O 0.868 1.812 0.209
O 2.480 0.982 -1.052
H 2.265 -1.021 0.396
H 0.844 -0.330 1.359

Product (Å), 21 kcal/mol from the start
C -0.814 -0.204 -1.067
C 0.390 -0.958 -0.662
O 1.174 -1.365 -1.804
S -2.254 -0.414 -0.143
C -2.058 0.490 1.455
H -0.637 0.816 -1.409
H 0.065 -1.847 -0.103
H 0.518 -1.285 -2.507
H -1.308 0.019 2.094
H -1.762 1.521 1.259
H -3.020 0.476 1.973
C 1.421 -0.300 0.298
N 1.839 1.048 -0.149
O 1.169 2.002 0.231
O 2.809 1.143 -0.893
H 2.329 -0.896 0.342
H 0.964 -0.165 1.272

Bond lengths, start to saddle to product (Å; atoms in order): C2-C12 3.85, 1.86, 1.55


NC1=C=CC(CF)CC1 → N=C1C=CC(CF)CC1 ([1,3] hydrogen shift)

Start (Å)
N 2.507 -0.689 0.266
C 1.558 0.047 -0.384
C 1.112 1.278 -0.045
C -0.177 1.608 0.007
C -1.206 0.486 0.034
C -1.664 0.233 1.452
F -2.650 -0.751 1.474
C -0.665 -0.811 -0.615
C 0.671 -0.638 -1.382
H 3.088 -0.199 0.923
H 2.977 -1.407 -0.257
H -0.542 2.626 -0.070
H -2.075 0.838 -0.530
H -0.831 -0.121 2.061
H -2.088 1.129 1.901
H -0.501 -1.560 0.162
H -1.419 -1.219 -1.287
H 0.533 -0.019 -2.265
H 1.053 -1.611 -1.694

Saddle point (Å), 28 kcal/mol above the start
N 2.575 0.763 -1.375
C 1.515 0.550 -0.659
C 1.466 -0.895 -0.502
C 0.422 -1.393 0.190
C -0.696 -0.537 0.756
C -1.998 -1.301 0.664
F -3.028 -0.577 1.254
C -0.810 0.808 0.042
C 0.546 1.509 -0.068
H 2.734 -0.464 -1.375
H 2.878 1.679 -1.688
H 0.348 -2.460 0.384
H -0.503 -0.360 1.821
H -1.930 -2.257 1.184
H -2.274 -1.476 -0.378
H -1.198 0.632 -0.965
H -1.523 1.448 0.559
H 0.911 1.764 0.931
H 0.482 2.435 -0.639

Product (Å), -41 kcal/mol from the start
N 2.593 1.012 -1.487
C 1.619 0.611 -0.760
C 1.478 -0.828 -0.517
C 0.456 -1.339 0.183
C -0.669 -0.504 0.726
C -1.964 -1.282 0.635
F -2.993 -0.556 1.216
C -0.761 0.829 -0.009
C 0.606 1.499 -0.081
H 2.260 -1.459 -0.916
H 2.571 2.029 -1.568
H 0.428 -2.407 0.374
H -0.483 -0.313 1.791
H -1.892 -2.233 1.163
H -2.234 -1.466 -0.406
H -1.128 0.642 -1.023
H -1.482 1.477 0.485
H 0.961 1.700 0.935
H 0.553 2.455 -0.602

Bond lengths, start to saddle to product (Å; atoms in order): N1-H10 1.00, 1.24, 2.56; C3-H10 2.65, 1.60, 1.08